Calculated relative energies of isomers, kcal/mol (gas phase, electronic energies; best shapes found; from a machine-learned potential, ±0.6 kcal/mol)

NC(=S)N(N)CC(O)F < NN1C[C@H](F)O[C@]1(N)S < NNCC(F)OC(N)=S < N=C(S)N(N)CC(O)F < NN1C[C@H](F)O[C@]1([NH3+])[S-]
0.0, 14.1, 14.2, 19.4, 35.4

CC[C@H]1CC[C@@H](S)C1 < CCC(C)CCC=S < CCC(CC)CC=S
0.0, 14.5, 15.0

C/C=[N+](\[O-])C(C)CC < C=CN(O)C(C)CC < CC[C@H](C)N1O[C@H]1C
0.0, 7.0, 8.2

C=C[C@H]1CC[C@@H]([N+](=O)[O-])C1 < C=C[C@H]1CC[C@@H](ON=O)C1 < C1C[C@@H]2C[C@H]1[C@H]1CON2O1 < C1C[C@@H]2C[C@H]1[C@@H]1CON2O1
0.0, 3.1, 5.1, 12.1

CN1CCCC1C#N < C=C1C(=N)CCN1C < C=C(C#N)N(C)CC < C/C=[N+](/C)[C-](C)C#N < CCN(C)C1=C=NC1
0.0, 8.1, 12.5, 34.5, 87.4

CC[C@H](O)[C@H](C)[SiH2]C < CC[C@H](O)[C@H](C)C[SiH3] < CC[C@@H](C)[C@@H](O)C[SiH3]
0.0, 8.6, 9.3